Isomers, calculated energies in kcal/mol (electronic energies, gas phase; best shapes found; machine-learned potential, ±0.5 kcal/mol)

| isomer | energy |
|---|---|
| C/C=C(\C=O)SP | 0.0 |
| C=C/C(=C\O)SP | 7.1 |
| C=CC(=S)C(O)P | 15.9 |
| OC1CC=C1SP | 16.3 |